Lowest calculated barriers found (gas phase, no zero-point energy; relative to separate molecules; products apart, ions in contact; closed-shell steps only; machine-learned potential, ±0.7 kcal/mol)

Reactions of CC(=O)CC[N+](C)(C)[O-]

| product | reaction energy (kcal/mol) | barrier (kcal/mol) | kind |
|---|---|---|---|
| C/C([O-])=C/C[N+](C)(C)O | 13.2 | 14.3 | [1,4] hydrogen shift |
| C=C.CC(=O)ON(C)C | 2.6 | 37.0 | loss of ethylene |
| C=[N+](C)CCC(C)=O.[OH-] | 21.3 | 45.4 | loss of hydroxide |
| CC(=O)C[CH-][N+](C)(C)O | 40.6 | 46.5 | [1,3] hydrogen shift |
| CC(=O)CC(O)N(C)C | -45.3 | 50.4 |  |
| COC1(C)CCN(C)O1 | -9.1 | 59.0 |  |
| CC(=O)CCON(C)C | -8.5 | 64.5 | [1,2] shift of a group |
| CON(C)CCC(C)=O | -7.5 | 66.3 | [1,2] shift of a group |

* * *

Reactions of CC[C@@H](O)[C@@]1(O)C=N[C@H]1C

| product | reaction energy (kcal/mol) | barrier (kcal/mol) | kind |
|---|---|---|---|
| C/C=N/C=C(/O)C(O)CC | -12.0 | 28.6 | ring opening |
| CC1NC=C1O.CCC=O | 23.8 | 45.8 |  |
| [C-]#[N+][C@@H](C)[C@@H](O)[C@H](O)CC | -6.9 | 72.1 |  |
| CC[C@@H](O)[C@@]12O[C@@H]1N[C@H]2C | 14.3 | 74.1 |  |

* * *

Reactions of CSN/C(C)=C(/C)N

| product | reaction energy (kcal/mol) | barrier (kcal/mol) | kind |
|---|---|---|---|
| C=S.CC(=N)C(C)N | 16.7 | 33.2 |  |

* * *

Reactions of CC(CSNCF)/N=C\[SiH3]

| product | reaction energy (kcal/mol) | barrier (kcal/mol) | kind |
|---|---|---|---|
| C=NSCC(C)/N=C\[SiH3].F | 14.7 | 48.3 | loss of hydrogen fluoride |
| CC(C=S)/N=C\[SiH3].NCF | 13.5 | 62.5 |  |
| C=N[C@@H](C)[C@H]([SiH3])SNCF | 0.2 | 85.6 |  |

* * *

Reactions of COC1=CSC1.SN1CCCO1

| product | reaction energy (kcal/mol) | barrier (kcal/mol) | kind |
|---|---|---|---|
| COC1(C2CON(S)C2)CSC1 | -24.1 | 89.2 | addition |

* * *

Reactions of FC1=CCO[C]1.NC/C(Cl)=C\O

| product | reaction energy (kcal/mol) | barrier (kcal/mol) | kind |
|---|---|---|---|
| NC[C@@](Cl)(C=O)[C@@H]1OCC=C1F | -63.5 | 4.2 | addition |
| NC[C@@]1(Cl)[C@@H](O)[C@@]12OCC=C2F | -44.4 | 7.1 | [2+1] cycloaddition |
| O/C=C(/Cl)CNC1OCC=C1F | -55.0 | 15.3 | addition |
| N[C@@H](/C(Cl)=C\O)[C@@H]1OCC=C1F | -53.3 | 53.5 | addition |

* * *

Reactions of C/C=N/N1CS1.CSC1=C(O)C1

| product | reaction energy (kcal/mol) | barrier (kcal/mol) | kind |
|---|---|---|---|
| C=CN(N1CS1)[C@@]1(O)C[C@@H]1SC | -31.8 | 26.1 | addition |

* * *

Reactions of C=C(C)OC(C)([SiH3])C=S

| product | reaction energy (kcal/mol) | barrier (kcal/mol) | kind |
|---|---|---|---|
| CC(=O)CS/C=C(\C)[SiH3] | -22.6 | 21.1 | [3,3] sigmatropic shift |
| CC(C)=O.CC([SiH3])=C=S | -4.1 | 45.9 | loss of acetone |